Easiest reactions found, calculated (gas phase, electronic energies; reactants and products apart; closed-shell steps only; from a machine-learned potential)

# C#CCCNO.C=CC(Br)CS
  C=C(C/C=C(/Br)CS)CCNO   activation energy 160 ± 4 kJ/mol, ΔE -145 ± 4 kJ/mol  (addition)
  C=C(CCNO)C(=C)C(Br)CS   activation energy 364 ± 4 kJ/mol, ΔE -158 ± 4 kJ/mol  (addition)

# C#CN1CC[SiH2]1
  C1=C[SiH2]CCN=1   activation energy 156 ± 2 kJ/mol, ΔE -27 ± 2 kJ/mol  ([1,3] shift of a group)
  C#CN=[SiH2].C=C   activation energy 202 ± 2 kJ/mol, ΔE 182 ± 2 kJ/mol  (retro-[2+2] cycloaddition)
  C=[C-][N+]1=[SiH]CC1   activation energy 219 ± 2 kJ/mol, ΔE 86 ± 2 kJ/mol  ([1,4] hydrogen shift)

# C=NOCC(C)=C(C)C
  C=C(C)C(C)(C)CN=O   activation energy 153 ± 3 kJ/mol, ΔE 20 ± 3 kJ/mol  ([3,3] sigmatropic shift)
  C=N.CC(C)=C(C)C=O   activation energy 300 ± 3 kJ/mol, ΔE -90 ± 3 kJ/mol

# C[C@H]1[C@@H](C)N2NB[C@@]12O
  C[C@H]1NNBC(=O)[C@H]1C   activation energy 195 ± 3 kJ/mol, ΔE -152 ± 3 kJ/mol
  BNN1C(=O)[C@@H](C)[C@H]1C   activation energy 304 ± 3 kJ/mol, ΔE -123 ± 3 kJ/mol
  CCC(C)N1NBC1=O   activation energy 324 ± 3 kJ/mol, ΔE -66 ± 3 kJ/mol

# COC1=CC(=S)CC(C)C1
  COC1=C=C(S)CC(C)C1   activation energy 270 ± 3 kJ/mol, ΔE 190 ± 3 kJ/mol  ([1,3] hydrogen shift)
  C[C@H]1CC(=O)[C@H](C)C(=S)C1   activation energy 303 ± 9 kJ/mol, ΔE -48 ± 3 kJ/mol  ([1,3] shift of a group)
  C[C@H]1CC(S)=C[C@]2(CO2)C1   activation energy 376 ± 3 kJ/mol, ΔE 63 ± 3 kJ/mol
  C=O.CC1CC=CC(=S)C1   activation energy 410 ± 3 kJ/mol, ΔE 84 ± 3 kJ/mol  (loss of formaldehyde)
  CO/C(C=C=S)=C/C(C)C   activation energy 475 ± 3 kJ/mol, ΔE 143 ± 3 kJ/mol

# BN(N)C(S)(CC)OC
  BN(N)C(=S)CC.CO   activation energy 157 ± 3 kJ/mol, ΔE 30 ± 3 kJ/mol  (loss of methanol)
  BN(N)/C(=C\C)OC.S   activation energy 188 ± 3 kJ/mol, ΔE 78 ± 3 kJ/mol  (loss of hydrogen sulfide)
  CCC1(OC)S[BH2-][NH+]1N   activation energy 208 ± 3 kJ/mol, ΔE 3 ± 3 kJ/mol
  BN(N)/C(S)=C\C.CO   activation energy 274 ± 3 kJ/mol, ΔE 75 ± 3 kJ/mol  (loss of methanol)
  BN(N)C(=S)OC.CC   activation energy 330 ± 3 kJ/mol, ΔE 25 ± 3 kJ/mol  (loss of ethane)